Calculated reaction energies (gas phase, no zero-point energy; products apart; ±0.6 kcal/mol)

CC/C(=C/NC)CN

| product | reaction energy (kcal/mol) | kind |
|---|---|---|
| C=C(/C=N/C)CC.N | 7 | loss of ammonia |
| CCC([C]NC)CN | 32 | [1,2] hydrogen shift |
| CCC1(CNC)CN1 | 13 |  |